[1,2] shift of a group: 10 computed examples (gas phase, electronic energies; closed-shell steps only)

(barrier, reaction energy; kJ/mol)
C=C(C)C(O)[CH-]C#N → [CH2-]C(C)(O)/C=C/C#N: 111 ± 2, 73 ± 3
O[C@@H]1O[C@@]1(F)N=S → OC1OC(F)=[N+]1[S-]: 133 ± 9, -32 ± 9
CCCON(CN)SCC → CCCO/S(CC)=N\CN: 170 ± 3, -29 ± 3
O=NC1OCC=C1CBr → [O-][N+]1=COCC=C1CBr: 192 ± 3, -1 ± 3
CC1CC(C)(C)SO1 → CC1CC(C)(C)S1=O: 216 ± 9, 33 ± 2
C=C=C(Cl)OCCCCSC → C=C(Cl)[C]OCCCCSC: 241 ± 3, 130 ± 3
N#CC(O)N=O → N#C/[N+]([O-])=C\O: 247 ± 2, 61 ± 2
O=[N+]([O-])c1ccon1 → O=NOc1ccon1: 256 ± 2, -23 ± 2
CNC1=CCC1(C)OC → COC1(C)CC=[C-][NH+]1C: 354 ± 9, 150 ± 3
CC1=CN(N)C[C@@H](C)[C@@H]1S → CC1=CN(N)CC(C)[CH-][SH+]1: 429 ± 9, 285 ± 3